Loss of chloride: 5 computed examples (electronic energies, gas phase; relative to separate molecules; products in contact; closed-shell steps only)

barrier, reaction energy in kcal/mol
[O-]NCCl → C1NO1.[Cl-]: 0.9 ± 0.3, -30.2 ± 0.3
[O-]NCCCl → C1CON1.[Cl-]: 6.2 ± 0.3, -23.4 ± 0.4
CCC1(Cl)OO1.O=C=C=C=CS → CCC(=O)O.O=C=C=C=C=[SH+].[Cl-]: 19.6 ± 2.2, -26.0 ± 2.2
[O-]NCCCl → C=CNO.[Cl-]: 26.8 ± 0.4, -28.8 ± 0.3
C[C@@H]1[C@H](Cl)OC12CCC2 → CC1=C[OH+]C12CCC2.[Cl-]: 93.0 ± 0.6, 71.0 ± 0.6